Lowest calculated barriers found (gas phase, no zero-point energy; products apart; machine-learned potential, ±0.8 kcal/mol)

C=NOC(=O)Cc1cccs1

| product | barrier (kcal/mol) | reaction energy (kcal/mol) | kind |
|---|---|---|---|
| C#N.O=C(O)Cc1cccs1 | 34.1 | -32.5 | loss of hydrogen cyanide |
| C=[NH+][O-].O=C=Cc1cccs1 | 50.5 | 42.4 |  |
| C=NO/C(O)=C\c1cccs1 | 68.9 | 15.8 | [1,3] hydrogen shift |

* * *

C=NOC(=O)Cc1ccc(C)cc1

| product | barrier (kcal/mol) | reaction energy (kcal/mol) | kind |
|---|---|---|---|
| C#N.Cc1ccc(CC(=O)O)cc1 | 34.7 | -32.7 | loss of hydrogen cyanide |